Isomers, calculated energies in kcal/mol (gas phase, no zero-point energy; best shapes found; ±0.6 kcal/mol)

| isomer | energy |
|---|---|
| CC(=N)C1CCS1 | 0.0 |
| C=CC(C)(N)C=S | 10.5 |
| C[C@]1(N)[C@H]2CS[C@H]21 | 17.2 |
| C[C-]([NH3+])C1C=CS1 | 67.6 |

---

| isomer | energy |
|---|---|
| C/C=C\c1nc(Cl)oc1SC | 0.0 |
| C/C=C(\C#CSC)NC(=O)Cl | 14.0 |
| CSC(=O)C#CC(C)C(=N)Cl | 19.2 |
| CC=C=C=C(OC(=N)Cl)SC | 50.0 |

---

| isomer | energy |
|---|---|
| C[C@@H](C=C=O)[C@](N)(F)P | 0.0 |
| C[C@@]12[C@@H](O)[C@@H]1P[C@@]2(N)F | 10.5 |
| C[C@]1([C@](N)(F)P)C=C1O | 37.8 |

---

| isomer | energy |
|---|---|
| C=C(CC)C(=O)Cl | 0.0 |
| C=C(Cl)C(=O)CC | 7.3 |
| CC[C@]12C[C@@]1(Cl)O2 | 67.1 |